Calculated reaction energies (gas phase, no zero-point energy; products apart; closed-shell steps only)

reaction, reaction energy (kcal/mol)
C=C(O)CC(C)C(Br)=C=N>>C=C(O)CC(=N)/C(Br)=C\C,-12.3 ± 0.7
C=C(O)CC(C)C(Br)=C=N>>C=C1C[C@@H](C)[C@H](Br)C(=N)O1,-28.4 ± 0.7
C=C(O)CC(C)C(Br)=C=N>>C[C@@H]1C[C@@H](O)C[C@]1(Br)C#N,-37.5 ± 0.7
C=C(O)CC(C)C(Br)=C=N>>CC(=O)CC(C)C(Br)=C=N,-10.5 ± 0.7
C=C(O)CC(C)C(Br)=C=N>>C=C1C[C@@H](C)[C@](Br)(C=N)O1,-21.4 ± 0.7
C#CC(=C)C(C)(C)OC>>C=C1COC(C)(C)C1=C,-33.7 ± 0.4
C#CC(=C)C(C)(C)OC>>C=C(C)OC.C=C=C=C,+29.2 ± 0.4
C#CC(=C)C(C)(C)OC>>C#CC(=C)C(=C)C.CO,+15.0 ± 0.4
C#CC(=C)C(C)(C)OC>>C#C[C@@]1(C)C[C@]1(C)OC,+7.0 ± 0.4
C#CC(=C)C(C)(C)OC>>C=C=C=CC.CC(C)=O,+5.9 ± 0.4
C=C(C)C1CCC1=O>>C=C.C=C(C)C=C=O,+24.6 ± 0.3
C=C(C)C1CCC1=O>>C=C=O.C=CC(=C)C,+21.5 ± 0.3
C=C(C)C1CCC1=O>>C=CC(=O)C=C(C)C,-5.2 ± 0.3
C=C(C)C1CCC1=O>>CC(C)=CCC=C=O,+1.6 ± 0.3
C=C(C)C1CCC1=O>>C=C(C)C1(C=O)CC1,+5.3 ± 0.3
C#CC(F)OCCCC>>C=C=CF.CCCC=O,+11.2 ± 0.6
C#CC(F)OCCCC>>C#CC=O.CCCCF,+11.5 ± 0.6
C#CC(F)OCCCC>>CC[C@@H]1C=C[C@H](F)OC1,-39.0 ± 0.6
C#CC(F)OCCCC>>C=C1[C@@H](CC)CO[C@H]1F,-36.5 ± 0.6
CC(=C/CN)/C(O)=N/O>>CC(/C=C\N)=C(\O)NO,+10.8 ± 0.6
CC(=C/CN)/C(O)=N/O>>CC1=CCN/C1=N\O.O,-4.6 ± 0.6
CC(=C/CN)/C(O)=N/O>>CC1=CCNC1(O)NO,+0.3 ± 0.6
CC(=C/CN)/C(O)=N/O>>C/C(CC=N)=C(\O)NO,+12.1 ± 0.6
CC(=C/CN)/C(O)=N/O>>C=C(C)/C(O)=N/O.C=N,+19.9 ± 0.6
CC1=C(C(C)O)N=[NH+][BH2-]1>>C[C@@H](O)C1=NNB[C@@H]1C,-29.1 ± 0.7
CC1=C(C(C)O)N=[NH+][BH2-]1>>C=C1[BH2-][NH+]=N/C1=C/C.O,+19.8 ± 0.7
CC1=C(C(C)O)N=[NH+][BH2-]1>>C.CC1=C(C=O)N=[NH+][BH2-]1,+8.8 ± 0.6
CC1=C(C(C)O)N=[NH+][BH2-]1>>C[C@@]12[BH2-][NH2+]N=C1[C@@H](O)C2,+23.0 ± 0.7
CC1=C(C(C)O)N=[NH+][BH2-]1>>CC(=[OH+])C1=C(C)[BH2-][NH2+][N-]1,+30.9 ± 2.1
C=C([SiH3])COC>>C=C(C)[SiH3].C=O,+8.3 ± 0.4
C=C([SiH3])COC>>C=C=C.CO[SiH3],+5.1 ± 0.4
C=C([SiH3])COC>>COCC(C)=[SiH2],+18.1 ± 0.4
C=C([SiH3])COC>>COCC1C[SiH2]1,+8.7 ± 0.4
C=C([SiH3])COC>>C.C=C([SiH3])C=O,-5.0 ± 0.4
F[C@@H]1N=CC[C@]1(F)Br>>Br.FC1=CC=NC1F,+21.8 ± 0.6
F[C@@H]1N=CC[C@]1(F)Br>>F[C@@H]1C[C@](F)(Br)C=N1,-0.9 ± 0.6
F[C@@H]1N=CC[C@]1(F)Br>>F.FC1N=CC=C1Br,+13.2 ± 0.6
F[C@@H]1N=CC[C@]1(F)Br>>F.FC1(Br)C=CN=C1,+17.7 ± 0.6
F[C@@H]1N=CC[C@]1(F)Br>>FC1=NC=CC1(F)Br.[H][H],+38.9 ± 0.6
F[C@@H]1N=CC[C@]1(F)Br>>F.FC1=C(Br)CC=N1,+11.1 ± 0.6
F[C@@H]1N=CC[C@]1(F)Br>>F[C@H]1CC=N[C@@]1(F)Br,-0.6 ± 0.6
O=C1CCC1OC(F)(F)F>>C=C.O=C=COC(F)(F)F,+41.7 ± 0.7
O=C1CCC1OC(F)(F)F>>C=C=O.C=COC(F)(F)F,+22.7 ± 0.7
O=C1CCC1OC(F)(F)F>>C=CC(C=O)OC(F)(F)F,+3.5 ± 0.7
O=C1CCC1OC(F)(F)F>>OC1=CCC1OC(F)(F)F,+10.8 ± 0.7
O=C1CCC1OC(F)(F)F>>O=C[C@@H]1C[C@H]1OC(F)(F)F,+5.8 ± 0.7
O=C1CCC1OC(F)(F)F>>OC1([C]OC(F)(F)F)CC1,+60.5 ± 0.7
C=COC(C)(F)N(C)N(C)C>>C=COC(=C)N(C)N(C)C.F,+22.3 ± 0.8
C=COC(C)(F)N(C)N(C)C>>C=C(F)N(C)N(C)C.CC=O,+15.9 ± 0.8
C=COC(C)(F)N(C)N(C)C>>CN1CCCOC(C)(F)N1C,-15.8 ± 0.8
C=C=C(C(=C)N)N(S)CC>>C=C/C(C(=C)N)=[N+](\[S-])CC,-18.8 ± 0.7
C=C=C(C(=C)N)N(S)CC>>C=C=C(C(C)=N)N(S)CC,-4.9 ± 0.7
CSC1(Br)C=CO1>>CS/C(Br)=C/C=O,-26.2 ± 0.5
CSC1(Br)C=CO1>>BrC1=CCO1.C=S,+27.9 ± 0.5
CSC1(Br)C=CO1>>C#C.CSC(=O)Br,-0.5 ± 0.5